Loss of hydrogen sulfide, calculated (gas phase, electronic energies; products apart; closed-shell steps only; ±2 kJ/mol)

reaction energy in kJ/mol
CCC(CS)CC(=O)OC | C=C(CC)CC(=O)OC.S | 81
OC(S)(CF)C1=CCC1 | O/C(CF)=C1\C=CC1.S | 83
C/C(=C/Cl)C1NCP1S | C/C(=C/Cl)C1NC=P1.S | 121
N/C(=C\CS)CF | C=CC(=N)CF.S | 79
SC/N=C1\NC1Br | C=NC1=NC1Br.S | 74
O=C1CC1(O)S | O=C1CC1=O.S | 109